Ring closure (ring of 4): 6 computed examples (electronic energies, gas phase; closed-shell steps only; machine-learned potential, ±2 kJ/mol)

reaction energy, barrier in kJ/mol
C=C(C=C=O)C(C)S → CC(S)C1=CC(=O)C1: 3, 127
N#CC/C=[O+]\CO → N#CCC1OC[OH+]1: 72, 131
C=c1oc(Br)cc1=C=O → O=C1CC2=C1C=C(Br)O2: 28, 132
C=C(C)C(=C)C(O)(O)OC → COC(O)(O)C1=C(C)CC1: 25, 190
C=CC1=NOCC1 → C1=C2CCON2C1: 162, 218
CC(C)=C1COCOC1=O → CC1(C)OC2=C1COCO2: 167, 237